Calculated reactions, lowest barriers found (gas phase, electronic energies; relative to separate molecules; products apart, ions in contact; closed-shell steps only)

# C=[N+]=NC(C)=O
  C#[N+]/N=C(/C)O   activation energy 167 ± 2 kJ/mol   energy change -33 ± 2 kJ/mol
  C=[N+]=NC.[C-]#[O+]   activation energy 263 ± 2 kJ/mol   energy change 16 ± 2 kJ/mol

# F/C(Cl)=C1\CN1.SCC1=NC1
  F[C@](Cl)(C1=NC1)[C@]1(CS)CN1   activation energy 63 ± 3 kJ/mol   energy change -163 ± 3 kJ/mol
  F[C@](Cl)([C@H]1CN1)N1C/C1=C\S   activation energy 153 ± 3 kJ/mol   energy change -153 ± 3 kJ/mol

# CNC(Cl)C#CO
  CNC=C=C=O.Cl   activation energy 82 ± 2 kJ/mol   energy change -64 ± 2 kJ/mol
  C[NH2+]C(Cl)C#C[O-]   activation energy 165 ± 2 kJ/mol   energy change 32 ± 2 kJ/mol
  CNC(Cl)C=C=O   activation energy 259 ± 2 kJ/mol   energy change -138 ± 2 kJ/mol

# C/C(Cl)=N/C(S)=C/O
  C[C@]1(Cl)N=C(S)[C@H]1O   activation energy 166 ± 2 kJ/mol   energy change 25 ± 2 kJ/mol
  C/C(Cl)=[NH+]/C([S-])=C/O   activation energy 171 ± 2 kJ/mol   energy change 91 ± 2 kJ/mol
  C/C(Cl)=N/C(S)C=O   activation energy 174 ± 2 kJ/mol   energy change -13 ± 2 kJ/mol
  CC(Cl)/N=C(\[S-])C=[OH+]   activation energy 235 ± 9 kJ/mol   energy change 149 ± 9 kJ/mol
  C/C(Cl)=N/C(=S)C=O.[H][H]   activation energy 259 ± 2 kJ/mol   energy change 103 ± 2 kJ/mol
  C[C@H](Cl)N1C(=S)[C@@H]1O   activation energy 315 ± 9 kJ/mol   energy change 84 ± 2 kJ/mol

# CC1NC1(C#[O+])[BH-]1CCC1=O
  CC1C(=O)C23CCC(=O)[BH-]2[NH+]13   activation energy 127 ± 3 kJ/mol   energy change -224 ± 4 kJ/mol

# C=C(O)[C@](O)(CCN)[C@H](C)Br
  Br.C=CC(O)(CCN)C(C)=O   activation energy 253 ± 3 kJ/mol   energy change 40 ± 3 kJ/mol
  C=C[C@@](O)(C(=C)O)[C@H](C)Br.N   activation energy 288 ± 3 kJ/mol   energy change 60 ± 3 kJ/mol
  C#C[C@](O)(CCN)[C@H](C)Br.O   activation energy 362 ± 3 kJ/mol   energy change 117 ± 3 kJ/mol
  C=C(O)C(=O)C(C)Br.CCN   activation energy 368 ± 3 kJ/mol   energy change 34 ± 3 kJ/mol
  C=CO.CC(Br)C(=O)CCN   activation energy 388 ± 3 kJ/mol   energy change 54 ± 3 kJ/mol

# CCSCC1N=NP1C
  CCSC/C=N/N=P/C   activation energy 81 ± 3 kJ/mol   energy change -23 ± 3 kJ/mol
  CCSC/C=P\C.N#N   activation energy 103 ± 9 kJ/mol   energy change -193 ± 3 kJ/mol
  CCSC/C=N\N=P\C   activation energy 103 ± 3 kJ/mol   energy change -25 ± 3 kJ/mol
  CCSC/C=N/N=P\C   activation energy 126 ± 3 kJ/mol   energy change -27 ± 3 kJ/mol

# CC/C(=N/C=N)C([SiH3])C=O
  CCC(=C\C=O)/N=C\N[SiH3]   activation energy 36 ± 3 kJ/mol   energy change -71 ± 3 kJ/mol
  CCC(=C\[SiH3])/N=C\NC=O   activation energy 87 ± 3 kJ/mol   energy change -27 ± 3 kJ/mol
  CC[C@]12N=CN[C@H](O1)[C@H]2[SiH3]   activation energy 104 ± 3 kJ/mol   energy change 10 ± 3 kJ/mol
  CC[C@H]1N=CNC(=O)[C@@H]1[SiH3]   activation energy 146 ± 3 kJ/mol   energy change -138 ± 3 kJ/mol
  CC[C@H]1N=CNC(=O)[C@H]1[SiH3]   activation energy 150 ± 3 kJ/mol   energy change -136 ± 3 kJ/mol
  CCC1=NCN[SiH2]C1C=O   activation energy 200 ± 3 kJ/mol   energy change -118 ± 3 kJ/mol
  C=O.CC/C(=C/[SiH3])N=C=N   activation energy 251 ± 3 kJ/mol   energy change 99 ± 3 kJ/mol
  C/C=C(\NC=N)C([SiH3])C=O   activation energy 288 ± 3 kJ/mol   energy change -12 ± 3 kJ/mol